[1,2] shift of a group, calculated reaction energy and barrier (gas phase, electronic energies; closed-shell steps only)

reaction energy, barrier in kcal/mol
CON1POCC=C1C → CO[PH]1=NC(C)=CCO1: -56 ± 1, 40 ± 2
C[C@@]12CC[C@@H](C1)[C@H]2N=O → C[C@]12CC[C@H](C=[N+]1[O-])C2: -26 ± 1, 31 ± 1
C[Si](C)(C)CC(O)[N+](=O)[O-] → C[Si](C)(C)CC(O)ON=O: 0 ± 1, 50 ± 1
NN1CCONC1 → NN1CC[NH+]([O-])C1: 14 ± 1, 60 ± 2
O=C(O)C(O)C[N+](=O)[O-] → O=NOCC(O)C(=O)O: 2 ± 1, 66 ± 1
O=[N+]([O-])C(O)CCO → O=NOC(O)CCO: 0 ± 1, 50 ± 1
CSC(C)O → C[CH-][S+](C)O: 43 ± 1, 81 ± 1
O=[N+]([O-])CCO → O=NOCCO: 3 ± 1, 65 ± 1
CN[C@@H]1COCPC[C@@H]1N → C=[PH]1CC(N)C(NC)CO1: -1 ± 1, 66 ± 1
CNCC(N=S)[SiH2]C → CNC/C=[N+](\[S-])[SiH2]C: -25 ± 2, 17 ± 2
CC(O)S → C[CH-][SH+]O: 48 ± 1, 81 ± 1
CC(O)[N+](=O)[O-] → CC(O)ON=O: -1 ± 1, 54 ± 1